Computed reactions and barriers (gas phase, no zero-point energy; reactants and products apart; machine-learned potential)

CC(Cl)S[C:1]#[N:2].SC1[CH:3]=C[NH:4]1>>C[C@H](Cl)S[C:1](=[NH:2])[C@H:3]1C=[N:4][C@@H]1S
broken N4-H5; formed C1-C3, N2-H5
energy change -22.1 ± 0.8 kcal/mol; Ea = 25.7 ± 0.8 kcal/mol

CC(Cl)S[C:1]#[N:2].SC1[CH:3]=C[NH:4]1>>C[C@H](Cl)S[C:1](=[NH:2])[C@@H:3]1C=[N:4][C@@H]1S
broken N4-H5; formed C1-C3, N2-H5
energy change -21.3 ± 0.8 kcal/mol; Ea = 29.8 ± 0.8 kcal/mol

CC(Cl)S[C:1]#[N:2].SC1C=C[NH:3]1>>C[C@H](Cl)S[C:1](=[NH:2])[N:3]1C=C[C@H]1S
broken N3-H4; formed C1-N3, N2-H4
energy change -17.2 ± 0.8 kcal/mol; Ea = 43.2 ± 0.8 kcal/mol

CC(CN)[N:1]([SH:2])[O:3]CCN>>CC(CN)[N:1]=[S:2].NCC[OH:3]
broken N1-O3, S2-H4; formed O3-H4
energy change -9.0 ± 2.1 kcal/mol; Ea = 37.6 ± 0.7 kcal/mol